Computed reactions, easiest found (gas phase, electronic energies; reactants and products apart; from a machine-learned potential)

Cc1ccc(/C=C/C=O)cc1.c1cc[nH]c1

| product | reaction energy (kcal/mol) | barrier (kcal/mol) |
|---|---|---|
| Cc1ccc(/C=C/[C@@H](O)[C@@H]2C=CN=C2)cc1 | 8.0 ± 1.1 | 37.6 ± 1.1 |

---

NCc1ccco1.c1ccncc1

| product | reaction energy (kcal/mol) | barrier (kcal/mol) |
|---|---|---|
| NC[C@@]12OC=C[C@@H]1[C@@H]1C=C[C@H]2N=C1 | 8.2 ± 0.9 | 35.8 ± 1.0 |
| NCC1=C[C@@H]2[C@H](O1)[C@H]1C=C[C@@H]2N=C1 | 7.7 ± 0.9 | 38.1 ± 0.9 |
| NC[C@@]12C=C[C@@H](O1)[C@@H]1N=CC=C[C@@H]12 | 16.0 ± 0.9 | 38.3 ± 0.9 |
| C1=CNC(NCc2ccco2)C=C1 | 8.1 ± 0.9 | 52.9 ± 0.9 |

---

C=[N+](C)[O-].C[Si](C)(C)CN

| product | reaction energy (kcal/mol) | barrier (kcal/mol) |
|---|---|---|
| CCN(C)O[Si](C)(C)CN | -44.0 ± 0.7 | 46.3 ± 0.7 |

---

NCc1ccco1.O=CO

| product | reaction energy (kcal/mol) | barrier (kcal/mol) |
|---|---|---|
| NCC1(OC=O)CC=CO1 | -1.6 ± 0.7 | 32.0 ± 0.7 |
| NCC1=CC(OC=O)CO1 | 0.4 ± 0.7 | 35.4 ± 0.7 |
| NCC1=CCC(OC=O)O1 | -2.7 ± 0.7 | 36.7 ± 0.7 |
| NC[C@@]12C=C[C@@H](O[C@@H]1O)O2 | 15.6 ± 0.7 | 38.2 ± 0.7 |
| NC[C@@H]1OC=C[C@H]1OC=O | 0.9 ± 0.7 | 38.5 ± 0.7 |
| O.O=CNCc1ccco1 | -5.3 ± 0.7 | 40.0 ± 0.7 |
| N/C=C1\OC=CC1C(O)O | 9.3 ± 0.7 | 46.1 ± 0.7 |
| N/C=C1/OC=CC1C(O)O | 11.4 ± 0.7 | 46.9 ± 0.7 |
| NCC1(C(=O)O)C=CCO1 | -6.5 ± 0.7 | 48.0 ± 0.7 |
| NC[C@@H]1C=C[C@@H](C(=O)O)O1 | -6.5 ± 0.7 | 49.0 ± 0.7 |
| N/C=C1\OC=CC1OCO | 23.0 ± 0.7 | 53.2 ± 0.7 |

---

O=C/C=C\Br.O=CO

| product | reaction energy (kcal/mol) | barrier (kcal/mol) |
|---|---|---|
| O=COC(O)/C=C\Br | -10.0 ± 0.6 | 14.2 ± 0.6 |
| O=CCC(Br)OC=O | -13.0 ± 0.6 | 36.0 ± 0.6 |
| O=COC(C=O)CBr | -13.3 ± 0.6 | 41.8 ± 0.6 |
| OC(O)OC=C=CBr | 22.5 ± 0.6 | 47.9 ± 0.6 |
| O=C(O)C(Br)/C=C\O | -22.7 ± 0.6 | 48.5 ± 0.6 |
| O=C(O)O/C=C\CBr | -23.5 ± 0.6 | 51.8 ± 0.6 |
| O=C(/C=C\Br)OCO | -12.0 ± 0.6 | 58.7 ± 0.6 |

---

C=CCC(N)=C=N

| product | reaction energy (kcal/mol) | barrier (kcal/mol) |
|---|---|---|
| C[C@@H]1C[C@]1(N)C#N | -26.5 ± 0.5 | 27.0 ± 0.5 |
| N=C1C[C@@H]2C[C@]12N | -5.2 ± 0.5 | 29.6 ± 0.5 |
| CC1CC(=N)C1=N | -16.7 ± 0.5 | 48.0 ± 0.6 |

---

CS.O=C/C=C/C(F)(F)F

| product | reaction energy (kcal/mol) | barrier (kcal/mol) |
|---|---|---|
| CSC(/C=C\O)C(F)(F)F | -16.7 ± 0.7 | 18.3 ± 0.7 |
| CSC(O)/C=C/C(F)(F)F | -15.5 ± 0.7 | 32.8 ± 0.7 |
| CSO/C=C\CC(F)(F)F | -1.7 ± 0.7 | 38.7 ± 2.1 |
| CSC(CC=O)C(F)(F)F | -23.6 ± 0.7 | 48.3 ± 0.7 |

---

C=CN(C)C.NC(=O)/C=C/C=O

| product | reaction energy (kcal/mol) | barrier (kcal/mol) |
|---|---|---|
| CC(NC(=O)/C=C/C=O)N(C)C | -18.4 ± 0.8 | 26.6 ± 0.8 |
| C=CN(C)CO/C(N)=C\CC=O | 6.9 ± 0.8 | 55.5 ± 2.2 |